[R]c1ccccn1 with hydroxyborane (addition): computed barriers against R (gas phase, electronic energies; relative to separate molecules; lowest routes found; machine-learned potential, ±3 kJ/mol)

R = cyanomethyl: BO.N#CCc1ccccn1 → N#CC[C@H]1C=C[C@H](BO)C=N1

| R | barrier (kJ/mol) | reaction energy (kJ/mol) |
|---|---|---|
| methoxymethyl | 160 | 3 |
| bromo | 167 | -3 |
| cyanomethyl | 161 | 3 |
| propynyl | 166 | 18 |
| dimethylphosphino | 160 | 0 |
| cyclopropyl | 166 | 18 |
| ethyl | 155 | 7 |
| trifluoromethoxy | 163 | 5 |